Retro-[4+2] cycloaddition: 10 computed examples (electronic energies, gas phase; products apart; closed-shell steps only; ±0.6 kcal/mol)

(barrier, reaction energy; kcal/mol)
- CC1N=COC(=S)S1 → C/C=N/C=O.S=C=S: 28.8, +0.1
- N=COCCC1=CCC=CO1 → C#CCCOC=N.C=CC=O: 74.0, +46.0
- CC(F)=C=C1C=COCO1 → C=O.CC(F)=C=C=CC=O: 46.1, +29.2
- C1CC2=C(C2)NN1 → C=C1CC1=N.C=N: 31.2, +0.1
- CC1(S)C=NCN=N1 → C=N/C=C(\C)S.N#N: 15.2, -37.8
- CC1(S)C=NCN=N1 → C=N/C=C(/C)S.N#N: 13.0, -40.1
- CC1(S)C=NCN=N1 → C#N.C=N/N=C(/C)S: 57.0, +8.6
- FC1CC(CCS)=CCO1 → C=CC(=C)CCS.O=CF: 48.2, +17.8
- CCC1=C=NCCS1 → C=C.CCC(=S)C#N: 21.0, -6.0
- CCC1=C=NCCS1 → C=NC#CCC.C=S: 44.0, +35.8